Easiest reactions found, calculated (gas phase, no zero-point energy; reactants and products apart; closed-shell steps only)

reaction, barrier, reaction energy (kcal/mol)
C/C=N/N1CS1.CON1CC1=O>>C/C=N/N1CSN(OC)CC1=O,33.6 ± 2.2,-70.1 ± 0.8
C/C=N/N1CS1.CON1CC1=O>>CON1C=C1OC(C)NN1CS1,40.6 ± 0.9,19.3 ± 0.8
NCC(O)(CO)PS>>NC/C(CO)=P\S.O,56.0 ± 0.6,11.1 ± 0.6
NCC(O)(CO)PS>>C=C(O)CN.OPS,61.1 ± 0.6,1.2 ± 0.6
NCC(O)(CO)PS>>NCC(O)CO.P=S,68.2 ± 0.6,21.8 ± 0.6
NCC(O)(CO)PS>>OCC(O)C[NH2+]P[S-],70.1 ± 0.6,4.7 ± 0.6
NCC(O)(CO)PS>>N/C=C(/CO)PS.O,77.6 ± 0.6,8.2 ± 0.6
NCC(O)(CO)PS>>C=O.NCC(O)PS,83.0 ± 0.6,24.1 ± 0.6
NCC(O)(CO)PS>>CN.O=C(CO)PS,96.7 ± 0.6,17.6 ± 0.6